[3,3] sigmatropic shift: 12 computed examples (electronic energies, gas phase; closed-shell steps only; ±0.7 kcal/mol)

barrier, reaction energy in kcal/mol
C#CC(C)(F)OC(=C)OC | COC(=O)CC=C=C(C)F | 23 | -34
C=CC[C@](C)(N=C)[C@@H](C)F | C=CCC/N=C(\C)C(C)F | 33 | -3
C=C[C@H](F)[C@](C)(O)N=C | C/C(O)=N\CC/C=C/F | 41 | -10
C=CNC(C)(/C=C/C)CC | CC/C(C)=C/C(C)CC=N | 43 | -6
O=C(O)OC(Cl)C#CS | O=C(O)OC(S)=C=CCl | 43 | +2
C=C1OCC=NOC1=C | C=CN1CC(=O)C(=C)O1 | 44 | -14
C=CCC(Br)C(=C)SCC | C=CCC/C(=C/Br)SCC | 45 | +2
C=CCC(O)(C=C)SC | C=CCC/C=C(\O)SC | 47 | -1
C=CC(SC)C(=C=O)CC | CCC#COC/C=C/SC | 53 | +36
CCC1=NCO/C1=C/CO | C=N[C@]1(CC)C(=O)[C@H]1CO | 57 | +37
O=C(O)COc1ccccc1 | C=C(O)OC1C=CC=CC1=O | 66 | +45
O=C1CC=NCS1 | C=NC1CC(=S)O1 | 66 | +27